Isomers by computed energy, kcal/mol (gas phase, no zero-point energy; best shapes found; machine-learned potential, ±0.6 kcal/mol)

| isomer | energy |
|---|---|
| C[C@H]1ONC[C@@H]1C(C)(C)Cl | 0.0 |
| C[C@H]1ONC[C@H](Cl)C1(C)C | 0.2 |
| C=CC(CNO)C(C)(C)Cl | 15.3 |
| C/C=C(/CNO)C(C)(C)Cl | 16.6 |

| isomer | energy |
|---|---|
| CC[C@H]1C(=O)CC[C@@H]1C | 0.0 |
| C=C(C)C(CC)C(C)=O | 15.7 |
| CCC1=C(C)COC1C | 18.9 |
| C=C1CO[C@H](C)[C@H]1CC | 23.9 |
| C=C(C)/C(CC)=C(/C)O | 24.2 |
| C=C1C[C@](C)(O)[C@@H]1CC | 33.9 |

| isomer | energy |
|---|---|
| CC(=O)C(Cl)(Cl)N=C=S | 0.0 |
| O=CCC(Cl)(Cl)N=C=S | 4.2 |
| S=C=N[C@]1(Cl)OC[C@H]1Cl | 15.7 |
| S=C=NC(Cl)(Cl)C1CO1 | 25.9 |
| N#CSCOC=C(Cl)Cl | 28.8 |
| S=C(Cl)/N=C(\Cl)C1CO1 | 33.7 |

| isomer | energy |
|---|---|
| C=C/C(BC)=C(\C)F | 0.0 |
| C=C(F)/C(BC)=C\C | 0.6 |
| CBC1=C(F)CC1C | 5.1 |
| CB1/C(=C(\C)F)C1C | 15.4 |